Calculated reaction path (gas phase, electronic energies; ±3 kJ/mol)

CCC(=C=O)C1=NC=CCC1 → CCC(=C=O)C1=CCCC=N1 ([1,5] hydrogen shift)

22
reactant, positions in Å
C 0.028 -3.536 -0.242
C -0.279 -2.118 -0.700
C 0.118 -1.054 0.296
C 0.689 -1.403 1.439
O 1.194 -1.732 2.433
C -0.128 0.355 0.021
N -0.664 0.653 -1.111
C -0.888 2.018 -1.375
C -0.262 3.012 -0.733
C 0.677 2.676 0.387
C 0.193 1.400 1.064
H -0.273 -4.252 -1.003
H 1.094 -3.673 -0.058
H -0.506 -3.781 0.676
H 0.228 -1.899 -1.640
H -1.345 -2.002 -0.900
H -1.567 2.207 -2.194
H -0.403 4.036 -1.044
H 1.689 2.532 -0.006
H 0.731 3.487 1.111
H -0.731 1.607 1.615
H 0.925 1.030 1.782

22
transition state, 200 kJ/mol above the reactant
C -0.175 -3.545 -0.080
C -0.396 -2.125 -0.579
C 0.226 -1.071 0.308
C 0.879 -1.429 1.400
O 1.456 -1.756 2.356
C 0.159 0.351 -0.029
N -0.254 0.642 -1.279
C -0.643 1.905 -1.448
C -0.410 2.906 -0.487
C 0.830 2.692 0.353
C 0.364 1.369 0.925
H -0.637 -4.261 -0.757
H 0.888 -3.782 -0.020
H -0.609 -3.693 0.908
H 0.017 -2.003 -1.580
H -1.464 -1.912 -0.662
H -1.267 2.102 -2.311
H -0.806 3.898 -0.664
H 1.764 2.645 -0.214
H 0.908 3.444 1.132
H -0.900 2.098 0.598
H 0.594 1.088 1.949

22
product, 31 kJ/mol relative to the reactant
C -0.236 -3.583 -0.057
C -0.399 -2.146 -0.532
C 0.272 -1.137 0.376
C 0.886 -1.557 1.466
O 1.428 -1.916 2.432
C 0.254 0.306 0.075
N -0.270 0.592 -1.213
C -0.636 1.795 -1.444
C -0.559 2.903 -0.432
C 0.674 2.710 0.435
C 0.745 1.276 0.871
H -0.729 -4.268 -0.744
H 0.816 -3.862 -0.005
H -0.672 -3.728 0.931
H 0.012 -2.029 -1.534
H -1.458 -1.895 -0.606
H -1.032 2.004 -2.433
H -0.560 3.871 -0.932
H 1.575 2.976 -0.130
H 0.638 3.371 1.299
H -1.460 2.854 0.189
H 1.233 1.024 1.803

Changing bonds at start, saddle and product (Å; atoms numbered as listed): C11-H21 1.09, 1.50, 2.80; C9-H21 2.78, 1.44, 1.10


C=NC(=S)C(=S)NO → C=[NH+]C(=S)/C([S-])=N/O ([1,4] hydrogen shift)

12
reactant, positions in Å
C -0.105 -0.668 2.288
N 0.176 0.077 1.297
C 0.784 -0.494 0.166
S 2.056 -1.494 0.222
C 0.183 0.008 -1.108
S 0.324 -0.702 -2.598
N -0.518 1.122 -0.944
O -1.136 1.719 -1.999
H -0.536 -0.216 3.172
H 0.081 -1.741 2.273
H -0.640 1.585 -0.058
H -0.900 1.095 -2.733

12
transition state, 83 kJ/mol above the reactant
C 0.099 -0.269 2.313
N -0.051 0.007 1.082
C 0.562 -0.730 -0.004
S 1.530 -2.002 0.187
C 0.121 -0.083 -1.258
S 0.508 -0.508 -2.819
N -0.672 0.937 -0.920
O -1.186 1.664 -1.925
H -0.403 0.343 3.048
H 0.723 -1.110 2.601
H -0.648 0.829 0.411
H -0.811 1.214 -2.733

12
product, 68 kJ/mol relative to the reactant
C 0.120 -0.296 2.334
N -0.043 0.019 1.105
C 0.524 -0.665 -0.036
S 1.502 -1.943 0.154
C 0.079 -0.036 -1.271
S 0.481 -0.536 -2.813
N -0.718 1.020 -0.995
O -1.165 1.646 -2.083
H -0.366 0.299 3.090
H 0.744 -1.152 2.559
H -0.622 0.813 0.780
H -0.763 1.124 -2.845

Changing bonds at start, saddle and product (Å; atoms numbered as listed): N7-H11 1.01, 1.33, 1.79; N2-H11 2.19, 1.22, 1.04